Calculated reactions, lowest barriers found (electronic energies, gas phase; reactants and products apart; closed-shell steps only)

reaction, barrier, reaction energy (kcal/mol)
CCC=C=S >> S=CC1CC1  55.3 ± 2.0  3.4 ± 0.3
CCC=C=S >> CCC#CS  57.2 ± 0.4  12.0 ± 0.3
CCC=C=S >> C#CS.C=C  60.0 ± 0.3  42.4 ± 0.4
CCC=C=S >> C/C=C/C=S  63.0 ± 0.3  -6.8 ± 0.3
CCC=C=S >> CC1C=C1S  78.4 ± 0.4  29.1 ± 0.3
COC1BN1C.POCCCS >> CO/C=[N+](\C)[BH-](CCCS)OP  53.2 ± 2.2  -62.9 ± 0.8